Computed reactions and their energies (gas phase, no zero-point energy; relative to separate molecules; products apart, ions in contact; closed-shell steps only; ±0.5 kcal/mol)

{
 "reactant": "C/N=C\\Br.CNC",
 "reactions_kcal_mol": [
  {
   "product": "C/N=C\\[NH+](C)C.[Br-]",
   "reaction_energy": -13,
   "type": "substitution at carbon"
  }
 ]
}

* * *

{
 "reactant": "CC1=CC(C)(CO)CNC1",
 "reactions_kcal_mol": [
  {
   "product": "C=C(C)/C=C(/C)CO.C=N",
   "reaction_energy": 39,
   "type": "retro-[4+2] cycloaddition"
  },
  {
   "product": "C[C@@H]1CNC[C@@]2(C)CO[C@@H]12",
   "reaction_energy": 11
  },
  {
   "product": "C[C@@]12CNC[C@@](C)(C1)OC2",
   "reaction_energy": -11
  },
  {
   "product": "[CH2-][NH+]1CC(C)=CC1(C)CO",
   "reaction_energy": 63,
   "type": "[1,2] shift of a group"
  }
 ]
}

* * *

{
 "reactant": "C[Si](C)(Cl)CC1CO1.[CH2-][S+](C)C",
 "reactions_kcal_mol": [
  {
   "product": "[CH2-][S+](C)CCC(O)C[Si](C)(C)Cl",
   "reaction_energy": -37
  }
 ]
}

* * *

{
 "reactant": "C=NC1C=C1O.CC(=O)N1CS1",
 "reactions_kcal_mol": [
  {
   "product": "C1NS1.C=NC1C=C1OC(C)=O",
   "reaction_energy": 0
  },
  {
   "product": "C=NCC=C=O.CC(=O)N1CS1",
   "reaction_energy": -37
  },
  {
   "product": "C=NC1=C[C@@]1(O)O[C@@H](C)N1CS1",
   "reaction_energy": -3,
   "type": "addition"
  }
 ]
}

* * *

{
 "reactant": "C[C@@]1(N)N[C@H]1NO",
 "reactions_kcal_mol": [
  {
   "product": "CC(=N)C(N)NO",
   "reaction_energy": -18
  },
  {
   "product": "CC(N)(N)/C=N/O",
   "reaction_energy": -24
  },
  {
   "product": "CC1=NC1NO.N",
   "reaction_energy": 20,
   "type": "loss of ammonia"
  },
  {
   "product": "CC1(N)NC1=N.O",
   "reaction_energy": -21,
   "type": "loss of water"
  },
  {
   "product": "CC(N)(N)/C=N\\O",
   "reaction_energy": -22
  }
 ]
}

* * *

{
 "reactant": "OCCC/N=C\\F",
 "reactions_kcal_mol": [
  {
   "product": "F.[C-]#[N+]CCCO",
   "reaction_energy": 17,
   "type": "loss of hydrogen fluoride"
  },
  {
   "product": "FC1NCCCO1",
   "reaction_energy": -13
  },
  {
   "product": "C=CO.C=NCF",
   "reaction_energy": 28
  },
  {
   "product": "C=NCCC=O.F",
   "reaction_energy": 11,
   "type": "loss of hydrogen fluoride"
  },
  {
   "product": "C=CC/N=C\\F.O",
   "reaction_energy": 15,
   "type": "loss of water"
  },
  {
   "product": "C=CCO.N=CF",
   "reaction_energy": 21
  }
 ]
}

* * *

{
 "reactant": "C#N.C/N=C/CCl",
 "reactions_kcal_mol": [
  {
   "product": "C=NC(C=N)CCl",
   "reaction_energy": -7,
   "type": "addition"
  },
  {
   "product": "CN(C=N)/C=C/Cl",
   "reaction_energy": -10,
   "type": "addition"
  },
  {
   "product": "C=NC(CCl)N=C",
   "reaction_energy": -2,
   "type": "addition"
  },
  {
   "product": "C[N+]1=CCN=C1.[Cl-]",
   "reaction_energy": -1
  },
  {
   "product": "C=NN(C)/C=C/Cl",
   "reaction_energy": 18,
   "type": "addition"
  }
 ]
}

* * *

{
 "reactant": "BC(C)CCF",
 "reactions_kcal_mol": [
  {
   "product": "C=C.CCBF",
   "reaction_energy": -29,
   "type": "loss of ethylene"
  },
  {
   "product": "CCBCCF",
   "reaction_energy": -9
  },
  {
   "product": "BC(C)C=C.F",
   "reaction_energy": 15,
   "type": "loss of hydrogen fluoride"
  }
 ]
}